Computed reactions, easiest found (electronic energies, gas phase; machine-learned potential, ±0.4 kcal/mol)

**CC1(O)C=C(OC=O)O1**
- C/C(O)=C\C(=O)OC=O: reaction energy -31.3 kcal/mol   Ea = 9.7 kcal/mol  (ring opening)
- C/C(O)=C/C(=O)OC=O: reaction energy -38.6 kcal/mol   Ea = 12.6 kcal/mol  (ring opening)